Isomers by computed energy, eV (electronic energies, gas phase; best shapes found; ±0.02 eV)

C/C(=C/C=O)CCO < C/C(=C\C=O)CCO < C=C(C)/C=C\OCO
0.00, 0.07, 0.64

Cc1[nH]cnc1F < CC1=NCN=C1F < C=C1NCN=C1F < C=NC(=C)C(=N)F < C=C=NC/N=C/F < C=NC1(F)CC1=N < C#[N+][C-](F)C(=C)N < [CH-]=C1[NH2+]CN=C1F
0.00, 0.36, 0.80, 1.33, 1.99, 2.72, 3.00, 3.66